Lowest calculated barriers found (gas phase, no zero-point energy; products apart; closed-shell steps only; ±0.8 kcal/mol)

reaction, reaction energy, barrier (kcal/mol)
N=C(CCN)OCOC(F)(F)F -> C=C(N)OCOC(F)(F)F.C=N | +37 | 55
N=C(CCN)OCOC(F)(F)F -> N#CCCN.OCOC(F)(F)F | +8 | 62
N=C(CCN)OCOC(F)(F)F -> C=CC(=N)OCOC(F)(F)F.N | +16 | 64
N=C(CCN)OCOC(F)(F)F -> N=C=CCN.OCOC(F)(F)F | +35 | 74
N=C(CCN)OCOC(F)(F)F -> NC/C=C(\N)OCOC(F)(F)F | +12 | 78
N=C(CCN)OCOC(F)(F)F -> CCN.N#COCOC(F)(F)F | +31 | 110